Loss of hydrogen fluoride, calculated reaction energy and barrier (electronic energies, gas phase; products apart; closed-shell steps only; ±0.6 kcal/mol)

(reaction energy, barrier; kcal/mol)
- CC(=N/O)/C(F)=N/[SiH3] → CC(=C=N[SiH3])N=O.F: +32.7, 30.5
- C/C(O)=N/C(O)(F)CS → C/C(O)=N/C(=O)CS.F: +0.4, 33.7
- CCC1(CC)CNC1F → CCC1(CC)C=NC1.F: +16.3, 44.1
- C=C=C[Si@H](Br)[C@H](N)F → C=C=C[SiH](Br)C=N.F: +15.3, 46.1
- CC(=O)C(O)(F)Cl → CC(=O)C(=O)Cl.F: +6.5, 48.3
- CO[C@H](C)[C@H](F)C=C=N → COC(C)/C=C\C#N.F: -14.2, 50.4
- C[C@H]1CCC[C@@]1(F)[C@H](C)N → C/C(N)=C1/CCCC1C.F: +11.0, 59.2
- C[C@@H](F)CC[C@H](C)O → C/C=C/CC(C)O.F: +14.0, 61.3
- C[C@@H](F)CC[C@H](C)O → C=CCCC(C)O.F: +17.3, 62.0
- F[C@H]1OC[C@@H](F)O1 → F.FC1OC=CO1: +19.3, 64.4
- CC1NC1(F)F → CC1N=C1F.F: +27.1, 64.5
- C[C@]1([C@@H](F)CF)CS1 → CC1(/C=C/F)CS1.F: +14.0, 66.0
- C/C=C1\NOCC(F)C1(C)C → C/C=C1\NOC=CC1(C)C.F: +11.3, 67.1
- C[C@]1([C@@H](F)CF)CS1 → C=C(F)C1(C)CS1.F: +11.6, 70.9
- C=C1OCC1F → C=C1C=CO1.F: +18.5, 72.6